[3+2] cycloaddition: 22 computed examples (electronic energies, gas phase; relative to separate molecules; closed-shell steps only; from a machine-learned potential)

(reaction energy, barrier; eV)
- C#[N+][O-].N#CCCC(=O)O → O=C(O)CCc1ncno1: -2.35 ± 0.03, 0.65 ± 0.03
- N#CCC#N.O=[O+][O-] → N#CCC1=NOOO1: -0.87 ± 0.03, 0.79 ± 0.03
- C=CCC#N.C=[O+][O-] → C=CCC1=NCOO1: -2.39 ± 0.02, -0.13 ± 0.02
- C#[N+][O-].N#CCCO → OCCc1ncno1: -2.40 ± 0.02, 0.63 ± 0.02
- C=CCCC#N.O=[O+][O-] → C=CCCC1=NOOO1: -0.81 ± 0.03, 0.82 ± 0.03
- CC(=O)OCC#N.O=[O+][O-] → CC(=O)OCC1=NOOO1: -0.87 ± 0.03, 0.79 ± 0.03
- CC(=O)OCC#N.[N-]=[N+]=N → CC(=O)OCc1nnn[nH]1: -1.28 ± 0.03, 1.02 ± 0.03
- C=[N+]=[N-].N#CCOC(F)(F)F → FC(F)(F)OCC1=NN=NC1: -0.73 ± 0.03, 0.61 ± 0.03
- C=[N+](C)[O-].CC(=O)CC#N → CC(=O)CC1=NCN(C)O1: -1.05 ± 0.03, 0.58 ± 0.03
- C[Si](C)(C)CC#N.[N-]=[N+]=N → C[Si](C)(C)Cc1nnn[nH]1: -0.95 ± 0.03, 1.24 ± 0.03
- C=[N+]=[N-].CSCC#N → CSCC1=NCN=N1: -1.15 ± 0.02, 0.94 ± 0.02
- C=[O+][O-].CS(=O)(=O)CC#N → CS(=O)(=O)CC1=NCOO1: -2.50 ± 0.03, -0.23 ± 0.03
- C=[O+][O-].CP(C)CC#N → CP(C)CC1=NCOO1: -2.40 ± 0.03, -0.14 ± 0.03
- C=[N+](C)[O-].CC(C)CC#N → CC(C)CC1=NCN(C)O1: -0.98 ± 0.03, 0.65 ± 0.03
- C#[N+][O-].N#CCc1ccc(C(F)(F)F)cc1 → FC(F)(F)c1ccc(Cc2ncno2)cc1: -2.34 ± 0.05, 0.62 ± 0.05
- N#CCCC(=O)O.[N-]=[N+]=N → N#CCCC1(O)NN=NO1: 0.73 ± 0.03, 1.36 ± 0.03
- N#CCC(F)(F)F.O=[O+][O-] → FC(F)(F)CC1=NOOO1: -0.82 ± 0.03, 0.81 ± 0.03
- C=[N+](C)[O-].N#CCCO → CN1CN=C(CCO)O1: -1.13 ± 0.03, 0.70 ± 0.03
- N#CCN.[N-]=[N+]=N → NCc1nnn[nH]1: -1.10 ± 0.02, 1.17 ± 0.02
- C=[N+](C)[O-].N#CCc1ccc(F)cc1 → CN1CN=C(Cc2ccc(F)cc2)O1: -1.07 ± 0.04, 0.56 ± 0.04
- N#CCc1ccc(C(F)(F)F)cc1.O=[O+][O-] → N#CCC1=CC=C(C(F)(F)F)[C@H]2OOO[C@@H]12: -0.97 ± 0.05, 0.75 ± 0.05
- N#CCC=O.O=[N+]([O-])O → O=CCC1=NON(O)O1: 1.06 ± 0.03, 2.00 ± 0.03